Calculated barriers (electronic energies, gas phase; relative to separate molecules; closed-shell steps only)

C/C=C(\Cl)NN.FC1(Br)CN1
- BrC1=NC1.CC/C(Cl)=N/N.F: Ea = 1.55 ± 0.03 eV  (loss of hydrogen fluoride)
- C/C=C(\Cl)NNC(F)(Br)CN: Ea = 2.63 ± 0.04 eV


C[C@@H](C#CN)[C@H](C)F
- C/C=C(/C)C#CN.F: Ea = 2.57 ± 0.02 eV  (loss of hydrogen fluoride)
- C=CC(C)C#CN.F: Ea = 2.63 ± 0.02 eV  (loss of hydrogen fluoride)
- C=CF.CC=C=CN: Ea = 2.74 ± 0.02 eV
- C[C@H]1C=C(N)C[C@@H]1F: Ea = 3.15 ± 0.09 eV
- C[C@@H](C=C=N)[C@H](C)F: Ea = 3.24 ± 0.02 eV
- C[C@H]1/C(=C\N)[C@]1(C)F: Ea = 3.25 ± 0.09 eV


CCP(C)C
- C=C.CPC: Ea = 3.29 ± 0.02 eV  (loss of ethylene)
- C=PC.CC: Ea = 4.19 ± 0.02 eV  (loss of ethane)


c1ccc(CCCC2CCC2)cc1
- C=C(CC)CCCc1ccccc1: Ea = 3.41 ± 0.09 eV


C=C(NCOC=O)OCC
- C=NC(=C)OCC.O=CO: Ea = 1.12 ± 0.03 eV  (loss of formic acid)
- C=C.CC(=O)NCOC=O: Ea = 1.91 ± 0.03 eV  (loss of ethylene)
- CCO/C(C)=N\COC=O: Ea = 2.88 ± 0.03 eV  ([1,3] hydrogen shift)
- CCCC(=O)NCOC=O: Ea = 2.91 ± 0.03 eV  ([1,3] shift of a group)
- C=C(OCC)N1COC1O: Ea = 3.06 ± 0.03 eV


C#CCCc1ccc(C(F)(F)F)cc1
- FC(F)(F)C1=C[C@@H]2C3=C[C@H]1C=C2CC3: Ea = 3.16 ± 0.04 eV


CC=C=C(F)C(C)(N)OC
- CC=C=C(F)C(C)=N.CO: Ea = 2.33 ± 0.03 eV  (loss of methanol)
- CC=C=CF.COC(C)=N: Ea = 2.92 ± 0.03 eV
- C.CC=C=C(F)C(=N)OC: Ea = 4.55 ± 0.03 eV  (loss of methane)


C=C(F)NO.CC1N=C1C#N
- CC1N=C1C(=N)C/C(F)=N/O: Ea = 0.89 ± 0.03 eV  (addition)
- C=C(F)N(O)C(=N)C1=NC1C: Ea = 2.38 ± 0.03 eV  (addition)